Isomers by computed energy, kJ/mol (electronic energies, gas phase; best shapes found; machine-learned potential)

OC(=[OH+])/C=C\O[B-](F)(F)F  0
O=C(O)C/C=[O+]/[B-](F)(F)F  6 ± 3
O=C(O)CC(F)OB(F)F  8 ± 3
O=C1CC([OH+][B-](F)(F)F)O1  58 ± 3

---

C=C/C=C(\C)OC(N)S  0
C=C(/C=C\C)OC(N)S  9 ± 3
C[C@H]1C=C(O[C@H](N)S)C1  33 ± 3

---

C=C1NC(=O)CC(Cl)(Cl)O1  0
CC1=NC(O)=CC(Cl)(Cl)O1  19 ± 3
C=C1N=C(O)CC(Cl)(Cl)O1  31 ± 3
C=C(N=C=O)OC(C)(Cl)Cl  52 ± 3
C=C=NC(O)(Cl)CC(=O)Cl  95 ± 3

---

CC/C(C)=C(/C)C(=O)CO  0
C=C(C)/C(C)=C(/CO)OC  127 ± 2
C=C(C)[C@H](C)[C@@]1(OC)CO1  140 ± 2

---

COCCC(=O)NO  0
COCC/C(O)=N\O  35 ± 2
COC/C=C(/O)NO  110 ± 2
COC/C=C(/[O-])[NH2+]O  150 ± 2

---

C=C1CP(Br)C(=N)C(S)=C1Br  0
CC1=C(Br)C(=S)C(=N)P(Br)C1  15 ± 3
CC1=CP(Br)C2(N)SC2=C1Br  72 ± 3
C=C1CP(Br)C2(N)SC2=C1Br  73 ± 3
CC12CP(Br)C(=[NH+]1)C([S-])=C2Br  221 ± 9

---

CC(Cl)C(=O)NO  0
O=C(CCCl)NO  1 ± 2
O/N=C(/O)CCCl  27 ± 2
ON/C(O)=C/CCl  94 ± 2
ON/C(O)=C\CCl  103 ± 2

---

CC1(C=N)SS1  0
CC(=S)C(=N)S  4 ± 2
CC(=S)/C=[NH+]/[S-]  53 ± 2
CC(=S)C1NS1  86 ± 2
C/C(S)=C1\NS1  138 ± 2

---

CN1SCCC(C)(C)C1=O  0
C=CSN(C)C(=O)C(C)C  62 ± 3
C/N=C(\OCC=S)C(C)C  136 ± 3

---

C1=CN=CNSC1  0
C1=NC=NSCC1  1 ± 2
C1=NC2CCSN12  31 ± 2
C1=N[C@H]2C[C@H]2SN1  40 ± 2
C1=NCC2CS2=N1  105 ± 2
C1=C[N-]C=N[SH+]C1  122 ± 2
[C]1N=CCCSN1  132 ± 2
C=C/C=N\CN=S  158 ± 9
S=N/C=N\C1CC1  160 ± 9